Lowest calculated barriers found (electronic energies, gas phase; reactants and products apart; closed-shell steps only)

product, reaction energy, barrier (kJ/mol)

**BC.Cc1ccc([SiH2]Cl)cc1**
CBC1([SiH2]Cl)C=CC(C)=CC1	-8 ± 3	66 ± 3
CB[C@H]1C=C(C)C=C[C@@H]1[SiH2]Cl	-2 ± 3	85 ± 3
CB[C@@]1([SiH2]Cl)C=C[C@H](C)C=C1	-10 ± 3	155 ± 4
CBC1C=C(C)CC=C1[SiH2]Cl	-13 ± 3	159 ± 3
BCC1C=C([SiH2]Cl)CC=C1C	47 ± 3	229 ± 3
BCC1C=C(C)CC=C1[SiH2]Cl	47 ± 3	232 ± 3

**CC(=O)C[SiH2]Cl.CC(=O)O**
CC(=O)C[Si@H](Cl)O[C@H](C)O	-136 ± 3	128 ± 3
C=C(O)OC(C)(O)C[SiH2]Cl	80 ± 3	158 ± 3
C=C(C[SiH2]Cl)OC(C)(O)O	73 ± 3	165 ± 3
CC(=O)C[SiH](O)Cl.CC=O	-91 ± 3	184 ± 3

**C#CPCC12N=S1N2.C=NOCBr**
CN(C=C=PCC12N=S1N2)OCBr	-59 ± 4	133 ± 4
C#CPCC12N=S1N2CNOCBr	-47 ± 4	193 ± 4

**C=C=CC.NCCCCP**
C/C=C(/C)PCCCCN	-162 ± 3	193 ± 3

**C=CC(=C)OC.CC[SiH2]Cl**
C/C=C(\C[SiH](Cl)CC)OC	-137 ± 3	134 ± 3
CC[SiH](Cl)C/C=C(\C)OC	-133 ± 3	146 ± 3
C/C=C(/C[SiH](Cl)CC)OC	-126 ± 3	205 ± 3
C=C(OC)[C@H](C)[Si@H](Cl)CC	-132 ± 3	233 ± 3
C=C(CC[SiH](Cl)CC)OC	-133 ± 3	238 ± 3
C=C(OC)C(CC)C[SiH2]Cl	-92 ± 3	275 ± 3

**CC(=N)C(C)Cl.CN/C(C)=N/N**
C/C(=N\N)N(C)[C@](C)(N)[C@@H](C)Cl	-42 ± 4	216 ± 4
CCCl.CN/C(C)=N/NC(C)=N	-26 ± 4	275 ± 4
C.CN/C(C)=N/NC(=N)C(C)Cl	-44 ± 4	396 ± 4

**C=C(ON)C(C=O)(CC)CC**
C=C1ONC(O)C1(CC)CC	-40 ± 3	221 ± 3

**C=CC[SiH2]Cl.Cl**
C=CC.Cl[SiH2]Cl	-94 ± 2	99 ± 2
C=CC[SiH](Cl)Cl.[H][H]	-87 ± 2	142 ± 2
ClCCC[SiH2]Cl	-75 ± 2	181 ± 2

**B.C#C[SiH2]Cl**
BC#C[SiH2]Cl.[H][H]	-42 ± 1	45 ± 2

**CC(=O)O.[SiH3]Cl**
CC=O.O[SiH2]Cl	-72 ± 2	167 ± 2
CC(=O)O[SiH2]Cl.[H][H]	-74 ± 2	180 ± 2
O=C(O)C[SiH2]Cl.[H][H]	16 ± 2	294 ± 2

**ClC#CC1NO1.SCC1SS1**
N=CC#CCl.O=S1SC1CS	-172 ± 3	140 ± 3
Cl/C(=C/C1NO1)SCC1SS1	-193 ± 3	212 ± 9

**C1=CCC=C1.C[SiH2]Cl**
C[Si@H](Cl)[C@@H]1C=CCC1	-118 ± 2	119 ± 2
C[Si@H](Cl)[C@H]1C=CCC1	-116 ± 2	123 ± 2
Cl[SiH2]CC1C=CCC1	-66 ± 2	225 ± 2
C[C@H]1C=C[C@@H]([SiH2]Cl)C1	-69 ± 2	254 ± 2